Computed reactions and their energies (electronic energies, gas phase; relative to the pair in contact; products in contact; ±3 kJ/mol)

reaction, reaction energy (kJ/mol)
C=[N+]([O-])[O-].CC(=C=O)C(N)=O>>C=[N+]([O-])OC(=O)/C(C)=C(\N)[O-]  -50
C=[N+]([O-])[O-].CC(=C=O)C(N)=O>>CC(=C=O)C(=N)[O-].C[N+](=O)[O-]  +22
C=[N+]([O-])[O-].CC(=C=O)C(N)=O>>CC(=C=O)C(N)([O-])C[N+](=O)[O-]  +74
C=[N+]([O-])[O-].CC(=C=O)C(N)=O>>C=[N+]([O-])OC(N)=O.CC#C[O-]  +121
CO.[N-]=C=NCC=O>>CO.N#CN/C=C\[O-]  -8
CO.[N-]=C=NCC=O>>CO.N#CNC[C-]=O  +112
CO.[N-]=C=NCC=O>>[O-]C1CNC(CO)=N1  +23